Loss of hydrogen fluoride: 9 computed examples (gas phase, no zero-point energy; products apart; closed-shell steps only; ±0.6 kcal/mol)

reaction energy in kcal/mol
N/C(O)=C(/C=O)NF>>F.N=C(O)C(=N)C=O  -23.2
C=C=C(C)CC(=S)N(O)F>>C=C=C(C)CC(=S)N=O.F  -16.2
CC[C@@H]1ONCN[C@H]1F>>CCC1C=NCNO1.F  11.0
N=CC(N)(F)OOO>>F.N=CC(=N)OOO  9.7
CC/C=C\C(C)F>>C/C=C/C=C/C.F  7.9
CC1(F)CCOC1>>CC1=CCOC1.F  15.4
FC1CC2(COC2)O1>>C1=CC2(COC2)O1.F  28.3
C[C@@]1(F)C[C@H]([SiH3])C1=O>>C=C1CC([SiH3])C1=O.F  14.5
C=C[C@@H](F)[C@@H](C)C(=O)O>>C=C=CC(C)C(=O)O.F  23.7